Calculated relative energies of isomers, kJ/mol (gas phase, no zero-point energy; best shapes found; ±3 kJ/mol)

| isomer | energy |
|---|---|
| C=C[C@H](C)[C@H](C)CNC=O | 0 |
| C=C1[C@@H](O)NC[C@@H](C)[C@H]1C | 15 |
| C=C(C=O)[C@H](C)[C@H](C)CN | 57 |
| C=N[C@H](O)C(=C)[C@H](C)CC | 99 |
| C=CCNC(O)/C(C)=C/C | 103 |

---

| isomer | energy |
|---|---|
| CCCC1=[O+][BH2-]CCC1 | 0 |
| BC(C)CC(=O)CCC | 65 |
| BC(C)C/C(O)=C/CC | 107 |
| BC(C)/C=C(/O)CCC | 112 |
| C=C[BH2-]CC(=[OH+])CCC | 142 |

---

| isomer | energy |
|---|---|
| N=C1CO[C@@]2(N)CCO[C@@H]12 | 0 |
| CO[C@@]1(N)CCO[C@H]1C#N | 19 |
| CCOC(C#N)C(=N)OC | 27 |
| COC(=N)CCOCC#N | 33 |
| C=C[C@](N)(OC)[C@@H](O)C#N | 44 |
| COC(=N)CCOC=C=N | 151 |
| COC1([NH3+])CCO[C-]1C#N | 264 |

---

| isomer | energy |
|---|---|
| O=C(F)C1(C(O)F)CCC1 | 0 |
| OC1(F)OCCC/C1=C\F | 17 |
| OC(F)C1=C(F)OCCC1 | 27 |

---

| isomer | energy |
|---|---|
| CB(C(C)C)C(C)C=S | 0 |
| CBC(C)C(=S)C(C)C | 12 |
| CB/C(C)=C(\S)C(C)C | 20 |
| CBCC(C)C(=S)CC | 21 |
| CBC(C)C(S)=C(C)C | 30 |

---

| isomer | energy |
|---|---|
| CCCC(C)B(C)SC | 0 |
| CCCB(SC)C(C)C | 5 |
| CCC[B-]1(C)C(C)[S+]1C | 72 |

---

| isomer | energy |
|---|---|
| C=C(C)CNC(C)CS | 0 |
| C=C(C)N(C)C(C)CS | 10 |
| CC(CS)N1CC1(C)C | 30 |
| CC(C)CN1[C@@H](C)[C@@H]1S | 37 |
| C[C@@H]1[C@@H](S)N1C(C)(C)C | 39 |

---

| isomer | energy |
|---|---|
| C=CC1(C)CPN/C1=N\C | 0 |
| C=N[C@@]12NPC[C@]1(C)[C@H]2C | 62 |
| C=CC(C)(/C=N/C)CP=N | 110 |
| C=CC(C)(C)/C(N=P)=N/C | 123 |

---

| isomer | energy |
|---|---|
| CC1=N[C@@](C)(N)[C@H](C)C1 | 0 |
| CC(=N)CC(C)C(C)=N | 51 |
| C/C(N)=C/C(C)=C(\C)N | 66 |
| CC(=N)C/C(C)=C(\C)N | 68 |

---

| isomer | energy |
|---|---|
| NC(=O)C#CS/N=N\CC=O | 0 |
| NOC1=C(C=C=O)SN=NC1 | 78 |
| NOC1CN=NSC1=C=C=O | 156 |
| O=C=C([NH2+][O-])C1=CCN=NS1 | 200 |
| NOC1C#CC(=O)N(N=S)C1 | 313 |